Lowest calculated barriers found (gas phase, electronic energies; reactants and products apart; closed-shell steps only; machine-learned potential)

**CCO.N#C/C=C\OC(F)(F)F**

| product | reaction energy (kJ/mol) | barrier (kJ/mol) |
|---|---|---|
| CCOC(C#N)COC(F)(F)F | -59 ± 4 | 247 ± 4 |


**CCO.CS(=O)/C=C/C#N**

| product | reaction energy (kJ/mol) | barrier (kJ/mol) |
|---|---|---|
| CCOC(C#N)[CH-][S+](C)O | +47 ± 3 | 110 ± 3 |
| C[S+](O)[CH-]C(C#N)CCO | -3 ± 3 | 290 ± 3 |
| CC(O)C(C#N)[CH-][S+](C)O | -19 ± 3 | 295 ± 3 |
| CC(O)O[S+](C)[CH-]CC#N | 0 ± 3 | 303 ± 9 |


**C#C/C=C\C#N.CCO**

| product | reaction energy (kJ/mol) | barrier (kJ/mol) |
|---|---|---|
| C#C/C=C\C(=N)OCC | -59 ± 3 | 221 ± 3 |
| C#CCC(C#N)OCC | -53 ± 3 | 230 ± 3 |
| C=C=CC(C#N)OCC | -52 ± 3 | 237 ± 3 |
| N#CC1C=C1CCCO | -33 ± 3 | 293 ± 3 |


**CCO.N#C/C=C/Cl**

| product | reaction energy (kJ/mol) | barrier (kJ/mol) |
|---|---|---|
| CCOC(Cl)CC#N | -95 ± 2 | 194 ± 2 |
| CCOC(=N)/C=C/Cl | -64 ± 2 | 217 ± 2 |
| CCOC(Cl)C=C=N | +18 ± 2 | 228 ± 2 |
| CCOC(C#N)CCl | -63 ± 2 | 247 ± 2 |


**C=[O+][O-].N#C/C=C/O**

| product | reaction energy (kJ/mol) | barrier (kJ/mol) |
|---|---|---|
| O/C=C/C1=NCOO1 | -238 ± 2 | -18 ± 2 |
| N#C[C@H]1COO[C@@H]1O | -265 ± 2 | -2 ± 2 |
| C=O.N#CC=C(O)O | -430 ± 2 | 79 ± 2 |
| OC=C=C=NCOO | -59 ± 2 | 85 ± 2 |


**C=[O+][O-].N#C/C=C\CF**

| product | reaction energy (kJ/mol) | barrier (kJ/mol) |
|---|---|---|
| FC/C=C\C1=NCOO1 | -237 ± 3 | -12 ± 3 |


**C=CC#N.C=[O+][O-]**

| product | reaction energy (kJ/mol) | barrier (kJ/mol) |
|---|---|---|
| C=CC1=NCOO1 | -237 ± 2 | -13 ± 2 |
| N#CC1COOC1 | -262 ± 2 | -5 ± 2 |


**N#C/C=C\CC#N.O=CO**

| product | reaction energy (kJ/mol) | barrier (kJ/mol) |
|---|---|---|
| N#CCC(CC#N)OC=O | -66 ± 3 | 140 ± 3 |
| N#C/C=C/C(C#N)C(O)O | -3 ± 3 | 156 ± 3 |
| N#CC/C=C\C(=N)OC=O | +10 ± 3 | 228 ± 3 |
| N#CCC=C=C=NC(O)O | +167 ± 3 | 232 ± 3 |


**N#C/C=C/c1ccc(C(F)(F)F)cc1.O=CO**

| product | reaction energy (kJ/mol) | barrier (kJ/mol) |
|---|---|---|
| N#CCC(OC=O)c1ccc(C(F)(F)F)cc1 | -49 ± 5 | 151 ± 5 |
| N#CC(Cc1ccc(C(F)(F)F)cc1)OC=O | -33 ± 5 | 182 ± 5 |


**N#C/C=C/C#N.O=CO**

| product | reaction energy (kJ/mol) | barrier (kJ/mol) |
|---|---|---|
| N#CCC(C#N)OC=O | -41 ± 3 | 164 ± 3 |
| N#CC(C=C=N)C(=O)O | +5 ± 3 | 303 ± 3 |


**N#C/C=C\C(=O)O.O=CO**

| product | reaction energy (kJ/mol) | barrier (kJ/mol) |
|---|---|---|
| N#CCC(OC=O)C(=O)O | -57 ± 3 | 156 ± 3 |
| N#CC=C=C(O)OC(O)O | +179 ± 3 | 219 ± 3 |
| O=C(O)[C@H]1C=C=N[C@@H](O)O1 | +195 ± 3 | 230 ± 3 |
| N=C=CC(C(=O)O)C(=O)O | -5 ± 3 | 310 ± 3 |


**N#C/C=C/Br.O=CO**

| product | reaction energy (kJ/mol) | barrier (kJ/mol) |
|---|---|---|
| N=C(/C=C/Br)OC=O | -12 ± 2 | 93 ± 2 |
| N#CCC(Br)OC=O | -55 ± 2 | 152 ± 2 |
| N#CC(CBr)OC=O | -44 ± 2 | 183 ± 2 |
| OC(O)N=C=C=CBr | +158 ± 2 | 227 ± 2 |
| O[C@H]1N=C=C[C@@H](Br)O1 | +205 ± 2 | 228 ± 2 |
| O[C@H]1N=C=C[C@H](Br)O1 | +180 ± 2 | 233 ± 2 |